Computed reactions, easiest found (gas phase, electronic energies; relative to the pair in contact; products in contact; machine-learned potential, ±0.7 kcal/mol)

# N=C=NCCN.[F-]
- F.[NH-]C1=NCCN1: barrier 3.6 kcal/mol   energy change -13.6 kcal/mol
- N#C[NH-].NCCF: barrier 28.0 kcal/mol   energy change -4.6 kcal/mol
- N.[N-]=C=NCCF: barrier 87.0 kcal/mol   energy change -6.9 kcal/mol
# N=C=NCc1cccs1.[F-]
- [NH-]/C(F)=N/Cc1cccs1: barrier 1.2 kcal/mol   energy change -6.9 kcal/mol
- FCc1cccs1.N#C[NH-]: barrier 26.8 kcal/mol   energy change -4.0 kcal/mol
- C=C1SC=CC1F.N#C[NH-]: barrier 34.2 kcal/mol   energy change 14.6 kcal/mol
- [NH-]/C(=N/CF)c1cccs1: barrier 89.4 kcal/mol   energy change -5.3 kcal/mol
# N=C=NCC=O.[OH-]
- N=C=NC[C-]=O.O: barrier 4.3 kcal/mol   energy change -1.1 kcal/mol
# N=C=NCCc1ccccc1.[OH-]
- N=C=NCCC1=C[CH-]C=CC1O: barrier 13.7 kcal/mol   energy change 8.6 kcal/mol
- N#C[NH-].OCCc1ccccc1: barrier 21.0 kcal/mol   energy change -25.3 kcal/mol
# N=C=NCc1ccccc1.[OH-]
- N=C=NCc1[c-]cccc1.O: barrier 9.1 kcal/mol   energy change 7.7 kcal/mol
# CC(=O)OCN=C=N.[OH-]
- CC(=O)O/C=N\[C-]=N.O: barrier 1.8 kcal/mol   energy change -1.6 kcal/mol
# CP(C)CN=C=N.[OH-]
- CP(C)/C=N/[C-]=N.O: barrier 5.2 kcal/mol   energy change 1.2 kcal/mol
- CP(C)CO.N#C[NH-]: barrier 23.8 kcal/mol   energy change -31.9 kcal/mol
# N=C=NCc1ccc(Cl)cc1.[OH-]
- N=[C-]/N=C\c1ccc(Cl)cc1.O: barrier 3.9 kcal/mol   energy change -9.9 kcal/mol
- N#C[NH-].OCc1ccc(Cl)cc1: barrier 21.0 kcal/mol   energy change -31.4 kcal/mol